Calculated reactions, lowest barriers found (gas phase, electronic energies; products apart; from a machine-learned potential, ±0.6 kcal/mol)

Reactions of C=C(S)C(=C=O)N1CC1
→ O=C1CC(S)=C1N1CC1: barrier 18.3 kcal/mol, reaction energy -11.3 kcal/mol  (ring closure (ring of 4))
→ C=C([S-])C(C#[O+])N1CC1: barrier 45.0 kcal/mol, reaction energy +35.6 kcal/mol  ([1,3] hydrogen shift)
→ CC(=S)C(=C=O)N1CC1: barrier 50.1 kcal/mol, reaction energy -8.7 kcal/mol  ([1,3] hydrogen shift)
→ C1=NC1.CC(S)=C=C=O: barrier 61.6 kcal/mol, reaction energy +30.8 kcal/mol
→ O=C1CN2CCC(S)=C12: barrier 62.0 kcal/mol, reaction energy -23.1 kcal/mol
→ O=C1[C@]2(N3CC3)C[C@]12S: barrier 64.4 kcal/mol, reaction energy +12.7 kcal/mol

---

Reactions of C/N=C\N=C(C)C
→ C=N/C=N\C(C)C: barrier 34.2 kcal/mol, reaction energy +5.7 kcal/mol  ([1,5] hydrogen shift)
→ C=C(C)/N=C\NC: barrier 52.2 kcal/mol, reaction energy +0.8 kcal/mol  ([1,5] hydrogen shift)
→ C=C(C)N/C=N\C: barrier 66.0 kcal/mol, reaction energy +0.4 kcal/mol  ([1,3] hydrogen shift)
→ CC1(C)CN=CN1: barrier 86.5 kcal/mol, reaction energy -17.9 kcal/mol

---

Reactions of CC(N)N(P)N(C)SC=N
→ CC(NC=N)N(P)N(C)S: barrier 39.2 kcal/mol, reaction energy -5.7 kcal/mol
→ CC(N)N([PH-])[NH+](C)SC=N: barrier 44.4 kcal/mol, reaction energy +41.0 kcal/mol  ([1,3] hydrogen shift)
→ CC=N.CN(NP)SC=N: barrier 63.5 kcal/mol, reaction energy +16.1 kcal/mol